Calculated reactions, lowest barriers found (gas phase, electronic energies; products apart; closed-shell steps only)

product, barrier, reaction energy (kJ/mol)

C=C1OCOC1(C)C(C)=O
C=C=O.CC1=C(C)OCO1	250 ± 2	+119 ± 2  (loss of ketene)
C=O.CC(=O)C1(C)CC1=O	255 ± 2	+158 ± 2  (loss of formaldehyde)
C=C(OC=O)/C(C)=C(/C)O	261 ± 2	-14 ± 2
C[C@]12CC(=O)[C@@]1(C)OCO2	270 ± 2	+15 ± 2
C=C(O)C1(C)OCOC1=C	295 ± 2	+46 ± 2  ([1,3] hydrogen shift)
CC(=O)/C(C)=C(/C)OC=O	308 ± 9	-49 ± 2
CC(=O)/C(C)=C(\C)OC=O	322 ± 2	-51 ± 2

* * *

C/N=c1/onc(F)s1
CN1OC1=S.N#CF	309 ± 2	+215 ± 2

* * *

C=C(CC1=CC(N)C1)OC
C=C(/C=C/N)CC(=C)OC	105 ± 3	-57 ± 3  (ring opening)
C=C(/C=C\N)CC(=C)OC	178 ± 3	-54 ± 3  (ring opening)
C=C(C[C@H]1C[C@@H]2N[C@H]12)OC	344 ± 3	+54 ± 3
C=C(C/C(C)=C/C=N)OC	381 ± 3	-62 ± 3
C=CCC1=CC(N)C1.C=O	445 ± 3	+73 ± 3  (loss of formaldehyde)

* * *

CSCP1CC1C
C=PC(C)CSC	231 ± 9	+23 ± 2
C=CCPCSC	255 ± 2	+23 ± 2
CCC/P=C/SC	267 ± 9	+13 ± 2

* * *

CC(C)[C@]12C[C@H]1C2=O
C=CC(=C=O)C(C)C	189 ± 1	-90 ± 1
CC(C)=C1CC=C1O	257 ± 1	-44 ± 1
CC(C)=C1CCC1=O	288 ± 1	-112 ± 1
CC(C)C1=C(C=O)C1	326 ± 2	+36 ± 1
CC(C)C12CC1=C2O	355 ± 2	+150 ± 1  ([1,3] hydrogen shift)

* * *

CC(S)=C=CC(N)Cl
CC(S)=C=CC=N.Cl	86 ± 3	+60 ± 2  (loss of hydrogen chloride)
CC(=S)/C=C/C(N)Cl	200 ± 2	-73 ± 2  ([1,3] hydrogen shift)
C#CC(C)S.N=CCl	243 ± 2	+109 ± 2
CC1=C(CC(N)Cl)S1	247 ± 2	+41 ± 2